Isomers, calculated energies in kJ/mol (electronic energies, gas phase; best shapes found; machine-learned potential, ±2 kJ/mol)

| isomer | energy |
|---|---|
| CC(=O)N/C=N\SC(C)P | 0 |
| C[C@H]1P[C@H]2NO[C@](C)(N2)S1 | 123 |
| C[C@@H](P)S[C@@]1(C)NC=NO1 | 126 |
| C[C@@H](P)S[C@@]1(C)N[C]NO1 | 244 |
| C/C(=[NH+]\C=N/[O-])SC(C)P | 270 |

| isomer | energy |
|---|---|
| CC(C)C1CCCC1=S | 0 |
| CC(C)C1=C(S)CCC1 | 7 |
| CC(C)C1CCC=C1S | 14 |
| C=CC(C(C)=S)C(C)C | 76 |

| isomer | energy |
|---|---|
| O=C1NCCN1 | 0 |
| OC1=NCCN1 | 67 |
| NCCN=C=O | 72 |
| C/C=N\C(=N)O | 106 |
| C=N/C(O)=N\C | 154 |
| C=N[C-](O)[NH+]=C | 295 |
| [OH2+]C1=NCC[N-]1 | 367 |

| isomer | energy |
|---|---|
| C[Se][C@H]1[C@@H]2CCC[C@@H]21 | 0 |
| C=C/C(=C/CC)[Se]C | 17 |
| C=C/C(=C\CC)[Se]C | 21 |
| C=CC([Se]C)C(=C)C | 25 |
| C=CCC(C=C)[Se]C | 37 |
| C=CCC/C=C/[Se]C | 38 |
| C=CC([Se]C)C1CC1 | 57 |